Easiest reactions found, calculated (electronic energies, gas phase; products apart; closed-shell steps only; machine-learned potential)

# C/C=C(\Br)N(C)OC

| product | barrier (kcal/mol) | reaction energy (kcal/mol) | kind |
|---|---|---|---|
| C=O.CC/C(Br)=N\C | 31.9 ± 0.6 | -25.9 ± 0.6 | loss of formaldehyde |

---

# CC[Si](C)(O)/C=N/C

| product | barrier (kcal/mol) | reaction energy (kcal/mol) | kind |
|---|---|---|---|
| CC[Si@]1(O)C[C@@H]1NC | 59.6 ± 0.6 | +29.7 ± 0.6 |  |
| C=[N+](C)[Si](C)([O-])CC | 68.3 ± 0.6 | +10.2 ± 0.6 |  |
| C.CC[Si](=O)/C=N/C | 68.3 ± 0.6 | +41.3 ± 0.6 | loss of methane |
| C=[Si](/C=N/C)CC.O | 78.6 ± 0.6 | +77.2 ± 0.6 | loss of water |
| C=NC.C=[Si](O)CC | 90.1 ± 0.6 | +56.4 ± 0.6 |  |
| C=[Si](O)/C=N/C.CC | 92.7 ± 0.6 | +53.5 ± 0.6 | loss of ethane |
| CC.CN=C=[Si](C)O | 98.7 ± 2.1 | +56.6 ± 0.6 | loss of ethane |
| C.CC[Si](C)(O)C#N | 117.4 ± 0.6 | -14.7 ± 0.6 | loss of methane |

---

# O/N=C1\COCN1

| product | barrier (kcal/mol) | reaction energy (kcal/mol) | kind |
|---|---|---|---|
| ONC1=NCOC1 | 55.6 ± 0.5 | +2.4 ± 0.5 | [1,3] hydrogen shift |
| C=N/C(CO)=N/O | 69.0 ± 0.5 | +9.7 ± 0.5 |  |
| C=C(NO)NC=O | 78.6 ± 2.1 | -5.3 ± 0.5 |  |
| N#CNCOCO | 88.1 ± 0.5 | -26.2 ± 0.5 |  |

---

# CC1(COP)OCN1O

| product | barrier (kcal/mol) | reaction energy (kcal/mol) | kind |
|---|---|---|---|
| C/C(COP)=N/O.C=O | 47.5 ± 0.7 | -0.6 ± 0.6 | retro-[2+2] cycloaddition |
| C=NO.CC(=O)COP | 48.3 ± 0.6 | -6.2 ± 0.6 | retro-[2+2] cycloaddition |
| C/C(COP)=N\O.C=O | 50.5 ± 0.6 | -0.8 ± 0.6 | retro-[2+2] cycloaddition |
| COC(C)(COP)N=O | 99.5 ± 0.7 | +5.2 ± 0.6 |  |